Calculated reactions, lowest barriers found (gas phase, no zero-point energy; reactants and products apart; closed-shell steps only)

reactant: Br.FCOC(F)(F)F
product: F.FC(F)(F)OCBr
barrier: 46.3 ± 0.6 kcal/mol
reaction energy: -1.6 ± 0.6 kcal/mol

reactant: Br.FCOC(F)(F)F
product: F.FCOC(F)(F)Br
barrier: 49.0 ± 0.6 kcal/mol
reaction energy: 8.8 ± 0.6 kcal/mol

reactant: Br.FCOC(F)(F)F
product: FCBr.OC(F)(F)F
barrier: 57.1 ± 0.6 kcal/mol
reaction energy: -0.7 ± 0.6 kcal/mol

---

reactant: C[C@@H]1C[C@H](N)[C@](C)(CCO)C1
product: C=C[C@]1(C)C[C@H](C)C[C@@H]1N.O
barrier: 70.6 ± 0.8 kcal/mol
reaction energy: 11.4 ± 0.8 kcal/mol

---

reactant: C=CNN1C=C1.SC1=CC=C=N1
product: C=CN/N=C/C=C(S)\C=C/C#N
barrier: 9.2 ± 2.2 kcal/mol
reaction energy: -149.6 ± 2.2 kcal/mol

reactant: C=CNN1C=C1.SC1=CC=C=N1
product: C/C=N\N1C=C1.S=C1C=CC=N1
barrier: 10.3 ± 2.2 kcal/mol
reaction energy: -70.2 ± 2.2 kcal/mol

---

reactant: CC(=O)OC(=O)CO.NO
product: CC(=O)OC(O)(CO)NO
barrier: 30.4 ± 0.7 kcal/mol
reaction energy: -10.2 ± 0.7 kcal/mol

reactant: CC(=O)OC(=O)CO.NO
product: CC(=O)OC(O)(CO)ON
barrier: 34.5 ± 0.7 kcal/mol
reaction energy: -12.1 ± 0.7 kcal/mol